Loss of ethane, calculated reaction energy and barrier (electronic energies, gas phase; products apart; closed-shell steps only; from a machine-learned potential)

(reaction energy, barrier; eV)
CCC(C)(C)C1=C(O)C1C>>CC.CC(C)=C1C(=O)C1C  0.31 ± 0.02  3.08 ± 0.02
CCC(CC)=NO>>CC.CCC#[N+][O-]  1.40 ± 0.02  3.41 ± 0.02
CCN(N)C(C)(N)CC>>CC.CCN(N)C(C)=N  0.23 ± 0.03  3.68 ± 0.03
CC[C@](O)(C[SiH3])[Si@H](C)S>>CC.C[SiH](S)C(=O)C[SiH3]  0.40 ± 0.03  3.77 ± 0.03
CO/C(C)=C(/N)C[SiH2]C>>CC.CC1=C(N)C[SiH2]O1  -1.11 ± 0.03  3.89 ± 0.03
CC[C@](O)(OC)[C@@H](Cl)Br>>CC.COC(=O)C(Cl)Br  0.14 ± 0.03  3.95 ± 0.03
CCO[C@H](C)N[C@@](C)(N)CC>>CC.CCC(C)(N)NC(C)=O  -0.78 ± 0.03  4.05 ± 0.09
CCC(=N)NC(C)C>>CC.CC(C)N=C=N  0.97 ± 0.02  4.16 ± 0.02
CCC(C)(C)C(=N)CSC>>CC.CSCC1=NC1(C)C  1.75 ± 0.03  4.33 ± 0.09
CCC(=N)NC(C)C>>CC.CC(C)NC#N  0.79 ± 0.02  4.59 ± 0.02
CCN(N)C(C)(N)CC>>C=C(N)N(N)CC.CC  0.74 ± 0.03  4.90 ± 0.03
CC[C@]1(C)N[C@@]1(C)C(C)(C)Br>>C=C1NC1(C)C(C)(C)Br.CC  1.09 ± 0.03  5.24 ± 0.03